Calculated reaction path (electronic energies, gas phase; machine-learned potential, ±0.6 kcal/mol)

Cc1[nH]cc(Cl)c1CS → CC1N=CC(Cl)=C1CS ([1,5] hydrogen shift)

Start (Å)
C -1.292 1.266 -1.140
C -0.303 0.841 -0.113
N 0.532 1.729 0.508
C 1.384 1.079 1.364
C 1.077 -0.252 1.274
Cl 1.843 -1.523 2.138
C 0.010 -0.420 0.349
C -0.593 -1.705 -0.081
S 0.155 -2.395 -1.601
H -2.231 0.728 -1.018
H -0.928 1.071 -2.148
H -1.509 2.331 -1.055
H 0.515 2.721 0.363
H 2.109 1.597 1.963
H -1.645 -1.582 -0.332
H -0.521 -2.449 0.709
H 1.397 -2.490 -1.112

Saddle point (Å), 47 kcal/mol above the start
C -1.222 1.195 -1.221
C -0.346 0.840 -0.066
N 0.583 1.831 0.456
C 1.453 1.131 1.218
C 1.183 -0.230 1.153
Cl 2.067 -1.468 1.950
C 0.048 -0.436 0.370
C -0.564 -1.740 0.009
S 0.081 -2.406 -1.564
H -2.138 0.607 -1.211
H -0.701 0.996 -2.156
H -1.483 2.250 -1.188
H -0.586 1.643 0.919
H 2.193 1.632 1.819
H -1.635 -1.637 -0.154
H -0.408 -2.474 0.795
H 1.358 -2.474 -1.167

Product (Å), +13 kcal/mol from the start
C -0.823 1.195 -1.328
C -0.509 0.995 0.148
N 0.549 1.917 0.573
C 1.484 1.200 1.083
C 1.174 -0.230 1.062
Cl 2.215 -1.459 1.650
C -0.034 -0.389 0.499
C -0.760 -1.658 0.249
S -0.292 -2.436 -1.335
H -1.626 0.533 -1.647
H 0.058 0.979 -1.930
H -1.123 2.226 -1.498
H -1.397 1.237 0.741
H 2.394 1.626 1.482
H -1.833 -1.487 0.171
H -0.587 -2.369 1.054
H 0.994 -2.615 -1.015

Changing bonds at start, saddle and product (Å; atoms numbered as listed): N3–H13 1.00, 1.27, 2.07; C2–H13 2.10, 1.29, 1.10


CCCCOC1CN1 → CCCCOC(C)=N

Start (Å)
C -1.871 2.779 -1.348
C -0.609 1.963 -1.106
C -0.845 0.811 -0.140
C 0.411 0.005 0.092
O 0.111 -1.053 0.994
C 1.220 -1.821 1.267
C 1.029 -3.258 1.467
N 1.640 -2.742 0.217
H -1.687 3.604 -2.035
H -2.659 2.157 -1.772
H -2.246 3.198 -0.414
H 0.177 2.612 -0.714
H -0.240 1.569 -2.056
H -1.206 1.193 0.816
H -1.618 0.147 -0.531
H 0.782 -0.416 -0.846
H 1.201 0.637 0.517
H 2.002 -1.303 1.815
H 1.658 -3.772 2.179
H 0.035 -3.656 1.331
H 2.645 -2.863 0.249

Saddle point (Å), 62 kcal/mol above the start
C -1.819 2.913 -1.063
C -0.563 2.069 -0.913
C -0.817 0.797 -0.117
C 0.409 -0.084 -0.055
O 0.090 -1.231 0.724
C 1.087 -2.201 0.733
C 0.896 -3.126 1.868
N 1.476 -2.638 -0.545
H -1.623 3.825 -1.626
H -2.597 2.358 -1.586
H -2.214 3.201 -0.088
H 0.219 2.654 -0.425
H -0.180 1.806 -1.902
H -1.135 1.046 0.898
H -1.629 0.227 -0.574
H 0.717 -0.385 -1.057
H 1.248 0.448 0.413
H 2.070 -1.748 1.071
H 0.822 -2.683 2.849
H 1.238 -4.149 1.788
H 2.237 -3.305 -0.409

Product (Å), -33 kcal/mol from the start
C -1.930 2.981 -0.727
C -0.807 1.998 -1.028
C -0.755 0.852 -0.028
C 0.367 -0.106 -0.347
O 0.358 -1.132 0.651
C 1.305 -2.079 0.531
C 1.191 -3.075 1.644
N 2.142 -2.053 -0.425
H -1.950 3.793 -1.451
H -2.899 2.484 -0.753
H -1.806 3.418 0.265
H 0.150 2.525 -1.023
H -0.933 1.596 -2.036
H -0.615 1.244 0.981
H -1.703 0.310 -0.032
H 0.244 -0.563 -1.330
H 1.337 0.391 -0.338
H 1.320 -2.571 2.600
H 0.201 -3.523 1.639
H 1.943 -3.853 1.544
H 2.772 -2.843 -0.350

Changing bonds at start, saddle and product (Å; atoms numbered as listed): C6–H18 1.09, 1.13, 2.13; C7–N8 1.48, 2.53, 2.50; C7–H18 2.21, 1.98, 1.09


[O-][C@@H](F)[C@H]1CO1 → C=C[O-].O=CF

Start (Å)
C 0.714 0.605 -0.871
O 0.843 0.041 -1.998
C -0.500 0.161 -0.079
C -0.373 -0.906 0.904
O -0.572 0.446 1.335
H 1.596 0.655 -0.190
H -1.440 0.276 -0.608
H 0.614 -1.306 1.106
H -1.203 -1.578 1.102
F 0.439 2.129 -0.980

Saddle point (Å), 43 kcal/mol above the start
C 0.768 0.698 -0.677
O 0.999 -0.134 -1.588
C -0.597 0.238 0.193
C -0.394 -1.184 0.478
O -0.729 0.725 1.419
H 1.538 0.936 0.075
H -1.370 0.479 -0.554
H 0.577 -1.631 0.307
H -1.048 -1.630 1.219
F 0.378 2.025 -1.153

Product (Å), -20 kcal/mol from the start
C 1.750 1.440 -0.561
O 2.712 0.824 -0.870
C -1.398 -0.338 0.372
C -0.865 -1.596 0.295
O -0.797 0.785 0.539
H 0.769 1.111 -0.129
H -2.502 -0.297 0.275
H -1.519 -2.445 0.142
H 0.201 -1.764 0.382
F 1.768 2.805 -0.727

Changing bonds at start, saddle and product (Å; atoms numbered as listed): C1–C3 1.52, 1.68, 3.73; C4–O5 1.43, 2.15, 2.39